Computed reactions, easiest found (electronic energies, gas phase; products apart; ±0.7 kcal/mol)

Reactions of C=COCC(=C)SC
→ C=C(CCC=O)SC: barrier 31.7 kcal/mol; reaction energy -20.4 kcal/mol
→ C=C(C)SC.C=C=O: barrier 51.0 kcal/mol; reaction energy 0.4 kcal/mol
→ C=C([CH-]/[O+]=C\C)SC: barrier 55.9 kcal/mol; reaction energy 37.0 kcal/mol
→ C=C1COCCCS1: barrier 97.4 kcal/mol; reaction energy -15.6 kcal/mol


Reactions of C=C(CO/C=C/CF)OC
→ C=C(CC(C=O)CF)OC: barrier 37.9 kcal/mol; reaction energy -17.1 kcal/mol
→ CCC(=O)CO/C=C/CF: barrier 78.8 kcal/mol; reaction energy -20.7 kcal/mol
→ C=C=COCC(=C)OC.F: barrier 79.8 kcal/mol; reaction energy 27.7 kcal/mol
→ C#CCO/C=C/CF.CO: barrier 85.4 kcal/mol; reaction energy 37.4 kcal/mol